Calculated reactions (electronic energies, gas phase; from a machine-learned potential, ±0.5 kcal/mol)

From O=C(Br)COC(F)(F)F
  Br.O=C=COC(F)(F)F   Ea = 55.0 kcal/mol
  O=C(CBr)OC(F)(F)F   Ea = 56.2 kcal/mol
  O=C(F)CBr.O=C(F)F   Ea = 71.1 kcal/mol
  O/C(Br)=C/OC(F)(F)F   Ea = 74.6 kcal/mol
  O=CC(Br)OC(F)(F)F   Ea = 97.3 kcal/mol


From CC#CCC(=O)Br
  Br.CC#CC=C=O   Ea = 44.5 kcal/mol
  C=C=C1CC1(O)Br   Ea = 65.6 kcal/mol
  CC1=CC1C(=O)Br   Ea = 68.5 kcal/mol
  Cc1ccc(Br)o1   Ea = 68.6 kcal/mol
  C=C=C(C)C(=O)Br   Ea = 69.9 kcal/mol
  CC#C/C=C(/O)Br   Ea = 72.0 kcal/mol
  CC1=C=CC(Br)O1   Ea = 79.3 kcal/mol